Calculated barriers for different R in [R]CC(=O)SC with 1,3-butadiene (addition) (gas phase, no zero-point energy; relative to separate molecules; closed-shell steps only; lowest routes found; machine-learned potential, ±4 kJ/mol)

R = methylsulfinyl: C=CC=C.CSC(=O)CS(C)=O → C=C=CCOC(CS(C)=O)SC

barrier, reaction energy (kJ/mol)
- acetyl  262  89
- cyanomethyl  266  86
- difluoromethyl  266  95
- H  270  87
- methylsulfinyl  271  81
- dimethylphosphino  280  106